Retro-[2+2] cycloaddition, calculated (gas phase, no zero-point energy; products apart; closed-shell steps only; machine-learned potential)

(barrier, reaction energy; kJ/mol)
CN1CN=CC12COC2 | C=C1C=NCN1C.C=O | 277 ± 3 | -1 ± 3
C#C[C@](S)(C1=COC1)[Si@H](C)Br | C#CC(S)(C#C)[SiH](C)Br.C=O | 338 ± 3 | 94 ± 3
CS[C@]1(C)CO[C@H]1C | C=C(C)SC.CC=O | 264 ± 2 | 9 ± 2
C[SiH2][C@](C)(N)[C@H]1CCO1 | C=CC(C)(N)[SiH2]C.C=O | 259 ± 3 | 54 ± 3
CSOC1OCN1O | C=O.CSO/C=N/O | 197 ± 2 | 21 ± 2
CC1(PN)CCC1=O | C=C(C)PN.C=C=O | 232 ± 2 | 121 ± 2
C#C[C@H]1N=C[C@]1(S)C=N | C#C/C=C(\S)C=N.C#N | 227 ± 9 | -52 ± 3
S=C1CC2(CN2)O1 | C=C1CN1.O=C=S | 135 ± 2 | -31 ± 2
NC1(OCS)COC1 | C=C(N)OCS.C=O | 287 ± 9 | 19 ± 2
CN1CS/C1=N\O | C=S.CN=C=NO | 223 ± 2 | 155 ± 2
OC1NOO1 | N=O.O=CO | 52 ± 9 | -222 ± 1
CSOC1OCN1O | C=NO.CSOC=O | 177 ± 2 | -62 ± 2